Substitution at nitrogen: 5 computed examples (electronic energies, gas phase; relative to the pair in contact; closed-shell steps only; from a machine-learned potential)

barrier in kJ/mol
N=C=NCCN.[CH2-]C#N | N#CCN.[CH2-]CN=C=N | 288 ± 4
COCCN=C=N.[C-]#N | [C-]#[N+]CCOC.[N-]=C=N | 237 ± 3
N=C=NCN.[C-]#N | [C-]#[NH+].[N-]=C=NCN | 181 ± 2
N=C=NCCCl.[C-]#N | [C-]#[N+]CCCl.[N-]=C=N | 202 ± 3
CN=C=N.[C-]#N | CN=C=[N-].[C-]#[NH+] | 180 ± 2